Computed reactant, transition state and product (electronic energies, gas phase; ±0.6 kcal/mol)

C/C(CC=N)=N\CCl → C/C(=C\C=N)NCCl ([1,3] hydrogen shift)

Start (Å)
C -0.12 0.10 -1.41
C 0.10 -0.40 -0.01
C 1.31 0.09 0.73
C 1.26 1.56 1.05
N 0.25 2.27 0.73
N -0.65 -1.22 0.61
C -1.84 -1.69 -0.06
Cl -1.46 -3.05 -1.18
H -0.20 -0.73 -2.10
H -1.04 0.68 -1.47
H 0.70 0.75 -1.72
H 1.41 -0.47 1.65
H 2.21 -0.09 0.13
H 2.13 1.96 1.57
H 0.39 3.23 1.04
H -2.33 -0.93 -0.67
H -2.53 -2.10 0.66

Saddle point (Å), 55.0 kcal/mol above the start
C -0.42 0.38 -1.42
C 0.02 -0.15 -0.10
C 1.19 0.18 0.70
C 1.55 1.57 0.88
N 0.73 2.51 0.58
N -0.60 -1.07 0.58
C -1.65 -1.91 0.07
Cl -1.07 -3.12 -1.12
H -0.44 -0.43 -2.15
H -1.43 0.79 -1.34
H 0.24 1.17 -1.75
H 0.32 -0.83 1.45
H 2.01 -0.53 0.57
H 2.52 1.77 1.33
H 1.13 3.42 0.80
H -2.40 -1.30 -0.44
H -2.10 -2.47 0.88

Product (Å), -3.2 kcal/mol from the start
C -0.89 0.63 -0.84
C -0.08 -0.05 0.21
C 1.10 0.39 0.70
C 1.83 1.60 0.36
N 1.42 2.54 -0.40
N -0.64 -1.21 0.76
C -1.50 -2.04 0.02
Cl -0.67 -2.98 -1.32
H -1.00 -0.03 -1.71
H -1.88 0.86 -0.46
H -0.40 1.55 -1.14
H -0.02 -1.71 1.37
H 1.59 -0.24 1.44
H 2.82 1.66 0.84
H 2.12 3.27 -0.47
H -2.28 -1.47 -0.48
H -1.93 -2.80 0.66

Changing bonds at start, saddle and product (Å; atoms numbered as listed): C3-H12 1.09, 1.54, 2.47; N6-H12 2.43, 1.28, 1.01